Isomers by computed energy, kcal/mol (gas phase, no zero-point energy; best shapes found; ±0.6 kcal/mol)

isomer,energy
CN(C(=O)F)C(O)O,0.0
COC(O)(F)/N=C\O,16.7
CO/C(F)=N/C(O)O,23.6

isomer,energy
CCSSCCC(C)=O,0.0
CS[C@@H]1SCC[C@]1(C)O,0.8
CCSC(SC)C(C)=O,8.5
CSCSCCC(C)=O,8.9
CSCSC/C=C(/C)O,15.5

isomer,energy
CCC(F)(F)N(C)/C(C)=N\O,0.0
C=C(NO)N(C)C(F)(F)CC,12.1
C=C([N-]O)[NH+](C)C(F)(F)CC,49.3

isomer,energy
COC(=O)CSCCCl,0.0
CO[C@@]1(O)CSC[C@H]1Cl,4.9
CO/C(O)=C/SCCCl,18.8

isomer,energy
CSCc1ccc(N)cc1,0.0
NC1=CC2CSCC2=CC1,15.2
CSCC1=CCC(=N)C=C1,26.2
CSCC1=CCC(N)=C=C1,70.6

isomer,energy
O=C(O)C1=CC1Cc1ccccc1,0.0
C=C1C=CC=C[C@@H]1[C@H]1C=C1C(=O)O,31.1
OC(O)=C1C=C1Cc1ccccc1,34.7